[R]C=CC=C with methanethiol (addition): calculated barriers for 5 substituents R (electronic energies, gas phase; relative to separate molecules; closed-shell steps only; lowest routes found; ±0.6 kcal/mol)

R = silyl: C=C/C=C/[SiH3].CS → C=CCC([SiH3])SC

| R | barrier (kcal/mol) | reaction energy (kcal/mol) |
|---|---|---|
| silyl | 48.0 | -16.4 |
| carboxymethyl | 50.3 | -18.7 |
| cyclobutyl | 52.6 | -17.9 |
| cyanomethyl | 54.7 | -18.7 |
| hydroxymethyl | 56.9 | -19.8 |